Easiest reactions found, calculated (gas phase, electronic energies; reactants and products apart; closed-shell steps only; from a machine-learned potential)

{
  "reactant": "CN1C=C1OP.FOOC1OS1",
  "reactions_kcal_mol": [
    {
      "product": "CN1C=C1O[PH2](F)OOC1OS1",
      "reaction_energy": -114.7,
      "barrier": 8.6,
      "error": 0.9
    }
  ]
}
{
  "reactant": "CC(C)C(O)C(=O)CO",
  "reactions_kcal_mol": [
    {
      "product": "C=CC.O/C=C(\\O)CO",
      "reaction_energy": 34.5,
      "barrier": 59.9,
      "error": 0.4,
      "type": "loss of propene"
    },
    {
      "product": "CC(C)/C(O)=C(\\O)CO",
      "reaction_energy": 12.6,
      "barrier": 74.9,
      "error": 0.4,
      "type": "[1,3] hydrogen shift"
    },
    {
      "product": "CCC.O=CC(=O)CO",
      "reaction_energy": 20.8,
      "barrier": 91.4,
      "error": 0.4
    },
    {
      "product": "C=O.CC(C)C(O)C=O",
      "reaction_energy": 23.9,
      "barrier": 105.1,
      "error": 0.4,
      "type": "loss of formaldehyde"
    }
  ]
}
{
  "reactant": "CC/C(P)=C\\N(S)CC",
  "reactions_kcal_mol": [
    {
      "product": "C/C=C(P)/C=N/CC.S",
      "reaction_energy": 4.0,
      "barrier": 42.8,
      "error": 2.1,
      "type": "loss of hydrogen sulfide"
    },
    {
      "product": "CCC(=P)CN(S)CC",
      "reaction_energy": 0.1,
      "barrier": 52.7,
      "error": 0.6,
      "type": "[1,3] hydrogen shift"
    },
    {
      "product": "C=C.CCC(P)/C=N/S",
      "reaction_energy": 15.4,
      "barrier": 54.4,
      "error": 0.6,
      "type": "loss of ethylene"
    },
    {
      "product": "CCC1=[PH2]SN(CC)C1",
      "reaction_energy": 18.2,
      "barrier": 67.3,
      "error": 2.1
    }
  ]
}
{
  "reactant": "N=CC(/C=C/[SiH2]O)CCN",
  "reactions_kcal_mol": [
    {
      "product": "C=CC(C=N)/C=C/[SiH2]O.N",
      "reaction_energy": 16.6,
      "barrier": 71.8,
      "error": 0.7,
      "type": "loss of ammonia"
    },
    {
      "product": "N=C[C@H]1CCN[C@@H]([SiH2]O)C1",
      "reaction_energy": -12.9,
      "barrier": 98.7,
      "error": 0.7
    },
    {
      "product": "C#N.NCCC/C=C/[SiH2]O",
      "reaction_energy": 10.1,
      "barrier": 102.2,
      "error": 0.8,
      "type": "loss of hydrogen cyanide"
    },
    {
      "product": "C=N.CC(C=N)/C=C/[SiH2]O",
      "reaction_energy": 21.6,
      "barrier": 107.7,
      "error": 0.7
    }
  ]
}